Isomers by computed energy, kcal/mol (gas phase, no zero-point energy; best shapes found; from a machine-learned potential, ±0.5 kcal/mol)

CC=C=CN=C=O < C#CC(C)N=C=O < CC=C=COC#N
0.0, 1.9, 27.8

---

CC1(C)CCOC1N < C=CC(C)(C)C(N)O < C[C@@H]1O[C@@H](N)C1(C)C
0.0, 8.9, 14.4

---

C=C/C=C(/N)CF < N=C(CF)C1CC1 < N/C(=C/F)C1CC1 < NC1=CC1CCF < [NH3+]/C(=C/F)[C-]1CC1
0.0, 5.0, 12.5, 33.5, 86.6

---

FC1NCBCO1 < OCBC/N=C\F < OCBC/N=C/F
0.0, 12.5, 13.7